Computed reactions, easiest found (gas phase, no zero-point energy; relative to separate molecules; machine-learned potential, ±0.8 kcal/mol)

{
 "reactant": "F.N#CCCc1ccccc1",
 "reactions_kcal_mol": [
  {
   "product": "N=C(F)CCc1ccccc1",
   "barrier": 44.6,
   "reaction_energy": -3.3,
   "type": "addition"
  },
  {
   "product": "N#CCCC1(F)C=CC=CC1",
   "barrier": 59.7,
   "reaction_energy": 19.9,
   "type": "addition"
  },
  {
   "product": "N#CCCC1=CC(F)CC=C1",
   "barrier": 62.0,
   "reaction_energy": 20.3,
   "type": "addition"
  },
  {
   "product": "N#CCCC1=CC=CCC1F",
   "barrier": 66.5,
   "reaction_energy": 20.0,
   "type": "addition"
  }
 ]
}